Computed reactions, easiest found (electronic energies, gas phase; reactants and products apart; closed-shell steps only; from a machine-learned potential)

# C=C(F)N([C@H](C)F)[C@@H](N)OC
→ C/C(F)=N/C(C)F.COC=N: barrier 35 ± 1 kcal/mol; ΔE = -1 ± 1 kcal/mol
→ C=CN(C(=C)F)C(N)OC.F: barrier 44 ± 1 kcal/mol; ΔE = 18 ± 1 kcal/mol  (loss of hydrogen fluoride)
→ C=C(F)NC(N)OC.C=CF: barrier 84 ± 1 kcal/mol; ΔE = 27 ± 1 kcal/mol
# CN/C(Cl)=C(/F)C(C)F
→ C/C=C(F)\C(Cl)=N\C.F: barrier 30 ± 1 kcal/mol; ΔE = 4 ± 1 kcal/mol  (loss of hydrogen fluoride)
→ CN=C=C(F)C(C)F.Cl: barrier 47 ± 1 kcal/mol; ΔE = 26 ± 1 kcal/mol  (loss of hydrogen chloride)
→ C/N=C(\Cl)[C@@H](F)[C@@H](C)F: barrier 58 ± 1 kcal/mol; ΔE = -11 ± 1 kcal/mol  ([1,3] hydrogen shift)
→ C.C/N=C(Cl)/C(F)=C\F: barrier 78 ± 1 kcal/mol; ΔE = 20 ± 1 kcal/mol  (loss of methane)
# O=C1CC1(S)Br
→ C=C(O)C(=S)Br: barrier 18 ± 1 kcal/mol; ΔE = -25 ± 1 kcal/mol
→ C=C([O-])C(=[SH+])Br: barrier 21 ± 1 kcal/mol; ΔE = 20 ± 2 kcal/mol  (ring opening)
→ C=C(S)C(=O)Br: barrier 26 ± 1 kcal/mol; ΔE = -32 ± 1 kcal/mol
→ C=C(S)Br.[C-]#[O+]: barrier 27 ± 1 kcal/mol; ΔE = -20 ± 1 kcal/mol  (retro-[2+1] cycloaddition)
→ Br.O=C1CC1=S: barrier 50 ± 1 kcal/mol; ΔE = 26 ± 1 kcal/mol  (loss of hydrogen bromide)
# C=C=NC#CCl.CC(N)NN
→ C=C=N/[C-]=C(/Cl)[NH2+]NC(C)N: barrier 22 ± 1 kcal/mol; ΔE = 5 ± 1 kcal/mol  (addition)
→ C=C=N/C(=[C-]\Cl)[NH2+]NC(C)N: barrier 27 ± 1 kcal/mol; ΔE = 0 ± 1 kcal/mol  (addition)
# OC1(F)CBC1
→ C=C(O)CBF: barrier 11 ± 1 kcal/mol; ΔE = -44 ± 1 kcal/mol
→ C=C(F)CBO: barrier 18 ± 1 kcal/mol; ΔE = -42 ± 1 kcal/mol
→ F.O=C1CBC1: barrier 42 ± 1 kcal/mol; ΔE = 10 ± 1 kcal/mol  (loss of hydrogen fluoride)
# C[C@@H]1CCO[Si@H](O)O1
→ C=CCCO[SiH](O)O: barrier 65 ± 1 kcal/mol; ΔE = 10 ± 1 kcal/mol
→ C/C=C/CO[SiH](O)O: barrier 73 ± 1 kcal/mol; ΔE = 10 ± 1 kcal/mol
→ CC(=O)CCO[SiH2]O: barrier 73 ± 1 kcal/mol; ΔE = 38 ± 1 kcal/mol
→ C=CC(C)O[SiH](O)O: barrier 77 ± 1 kcal/mol; ΔE = 8 ± 1 kcal/mol
→ CC(CC=O)O[SiH2]O: barrier 81 ± 1 kcal/mol; ΔE = 44 ± 1 kcal/mol
→ CCC(C)O[Si](=O)O: barrier 83 ± 1 kcal/mol; ΔE = 15 ± 1 kcal/mol